Calculated barriers (gas phase, electronic energies; closed-shell steps only; ±3 kJ/mol)

Reactions of CC(C)(NN)NO
- CC(C)([N-]O)[NH2+]N: barrier 245 kJ/mol
- CNC(C)(O)NN: barrier 301 kJ/mol

Reactions of C/C=C(\N)C(Cl)NCC
- C/C=C(N)/C=[NH+]/CC.[Cl-]: barrier 68 kJ/mol
- C/C=C(N)/C=[NH+]\CC.[Cl-]: barrier 85 kJ/mol
- C/C=C(\N)C(N)Cl.C=C: barrier 332 kJ/mol